Easiest reactions found, calculated (gas phase, electronic energies; reactants and products apart; closed-shell steps only; ±3 kJ/mol)

reactant: C#CC1(OCC)NOCN1C
product: C#CC1=NOCN1C.CCO
barrier: 169 kJ/mol
reaction energy: 8 kJ/mol

reactant: C#CC1(OCC)NOCN1C
product: C=C=C1NOCN1C.CC=O
barrier: 193 kJ/mol
reaction energy: 36 kJ/mol

reactant: CC1=C(C=O)N1
product: C=C1N/C1=C/O
barrier: 165 kJ/mol
reaction energy: -21 kJ/mol

reactant: CC1=C(C=O)N1
product: CC1=NC1=C=O.[H][H]
barrier: 204 kJ/mol
reaction energy: 90 kJ/mol

reactant: CC1=CBCC=N1
product: CC1=NC=CBC1
barrier: 108 kJ/mol
reaction energy: -1 kJ/mol

reactant: CC1=CBCC=N1
product: CC1=NCCB=C1
barrier: 210 kJ/mol
reaction energy: 135 kJ/mol

reactant: CC#CCC(C)NCN
product: C=N.CC#CCC(C)N
barrier: 243 kJ/mol
reaction energy: 78 kJ/mol

reactant: CC#CCC(C)NCN
product: C=NC(C)CC#CC.N
barrier: 250 kJ/mol
reaction energy: 52 kJ/mol

reactant: CC#CCC(C)NCN
product: CC1=CCC(C)NCN1
barrier: 366 kJ/mol
reaction energy: -109 kJ/mol

reactant: N/C(Br)=C(/O)Cl.S[Si@@H]1O[C@@H]1Cl
product: N/C(Br)=C(\Cl)O[C@H](Cl)[Si@@H](O)S
barrier: 80 kJ/mol
reaction energy: -188 kJ/mol

reactant: N/C(Br)=C(/O)Cl.S[Si@@H]1O[C@@H]1Cl
product: N[C@H](Br)[C@](O)(Cl)[Si@@]1(S)O[C@@H]1Cl
barrier: 105 kJ/mol
reaction energy: -156 kJ/mol

reactant: C=CC[C@@H]1[C@H](C)[C@@H]1N
product: C[C@H]1[C@H]2CCCN[C@@H]12
barrier: 261 kJ/mol
reaction energy: -44 kJ/mol